Calculated barriers (gas phase, electronic energies; relative to separate molecules; closed-shell steps only; machine-learned potential)

reactant: CSC1=[CH:1][CH2:2]C=C1C(C)P
product: CSC1=C(C(C)P)C=[CH:2][CH2:1]1
bonds: broken C2–H3; formed C1–H3
barrier: 30 ± 1 kcal/mol

reactant: CSC1=C[CH2:1][CH:2]=C1C(C)P
product: CSC1=C(C(C)P)[CH2:2][CH:1]=C1
bonds: broken C1–H3; formed C2–H3
barrier: 32 ± 1 kcal/mol

reactant: CSC1=CC[CH:1]=[C:2]1C(C)[PH2:3]
product: CSC1=CC[CH2:1][C@:2]12[C@@H](C)[PH:3]2
bonds: broken P3–H4; formed C1–H4, C2–P3
barrier: 53 ± 2 kcal/mol

reactant: CSC1=CC[CH:1]=[C:2]1C(P)[CH3:3]
product: CSC1=CC[CH2:1][C@:2]12[C@H](P)[CH2:3]2
bonds: broken C3–H4; formed C1–H4, C2–C3
barrier: 83 ± 2 kcal/mol

reactant: CC(P)C1=C[CH2:3]C=C1[S:2][CH3:1]
product: CC(P)C1=C[CH:3]=CC1=[S:2].[CH4:1]
bonds: broken C1–S2, C3–H4; formed C1–H4
barrier: 95 ± 1 kcal/mol

---

reactant: Cc1ccc(/[CH:1]=[O+]/CS(C)=[O:2])cc1
product: Cc1ccc([CH:1]2OC[S+](C)[O:2]2)cc1
bonds: formed C1–O2
barrier: 0 ± 1 kcal/mol

reactant: Cc1ccc(/[CH:1]=[O+]/C[S:2](=O)[CH3:3])cc1
product: Cc1ccc([CH:1](OC[S+:2]=O)[CH3:3])cc1
bonds: broken S2–C3; formed C1–C3
barrier: 61 ± 1 kcal/mol

---

reactant: CN(S)O[CH:3]=[CH2:2].OC(CS)C[OH:1]
product: CN(S)O[C@H:3]([O:1]C[C@H](O)CS)[CH3:2]
bonds: broken O1–H4; formed O1–C3, H4–C2
barrier: 43 ± 1 kcal/mol

reactant: CN(S)O[CH:3]=[CH2:2].OC(CS)C[OH:1]
product: CN(S)O[C@@H:3]([O:1]C[C@H](O)CS)[CH3:2]
bonds: broken O1–H4; formed O1–C3, H4–C2
barrier: 48 ± 1 kcal/mol

---

reactant: CC(C#N)/[CH:2]=C(\Cl)C(N)=[CH2:1]
product: C[C@@H](C#N)[C@H:2]1C(Cl)=C(N)[CH2:1]1
bonds: formed C1–C2
barrier: 40 ± 1 kcal/mol

reactant: N#CC(/[CH:2]=C(\Cl)C(N)=[CH2:1])[CH3:3]
product: N#C[C@H]1[C@@H:2](/C(Cl)=C(/N)[CH3:1])[CH2:3]1
bonds: broken C3–H4; formed C1–H4, C2–C3
barrier: 73 ± 1 kcal/mol

reactant: C=C(/C(Cl)=C/[CH:2](C)C#N)[NH2:1]
product: C=C(/C(Cl)=C/[C-:2](C)C#N)[NH3+:1]
bonds: broken C2–H3; formed N1–H3
barrier: 79 ± 1 kcal/mol

reactant: C[CH:2](C#N)/C=C(\Cl)C(N)=[CH2:1]
product: C/[C:2](C#N)=C\C(Cl)=C(/N)[CH3:1]
bonds: broken C2–H3; formed C1–H3
barrier: 82 ± 1 kcal/mol

reactant: CC(C#N)/[CH:4]=[C:3](\Cl)C(=[CH2:1])[NH2:2]
product: C[C@@H](C#N)[C@@H:4]1[CH2:1]C(=[NH:2])[C@@H:3]1Cl
bonds: broken N2–H5; formed C1–C4, C3–H5
barrier: 88 ± 2 kcal/mol

---

reactant: C=[O+:2][CH2:1][C:3](C)(C)[CH3:4]
product: C=[O:2].C[C+:3](C)[CH2:1][CH3:4]
bonds: broken C1–O2, C3–C4; formed C1–C4
barrier: 18 ± 1 kcal/mol

reactant: C[C:3](C)([CH2:2][O+]=[CH2:1])[CH3:4]
product: C[C+:3](C)[CH2:4][CH2:2]O[CH3:1]
bonds: broken C2–C3, C4–H5; formed C1–H5, C2–C4
barrier: 26 ± 1 kcal/mol

reactant: C[C:2](C[O+]=[CH2:1])([CH3:3])[CH3:4]
product: C[C+:2](CO[CH3:1])[CH2:4][CH3:3]
bonds: broken C2–C3, C4–H5; formed C1–H5, C3–C4
barrier: 32 ± 1 kcal/mol

reactant: CC(C)(C)[CH2:1][O+]=[CH2:2]
product: CC(C)(C)/[CH:1]=[O+]/[CH3:2]
bonds: broken C1–H3; formed C2–H3
barrier: 37 ± 1 kcal/mol

reactant: C[C:2](C)(C[O+]=[CH2:1])[CH3:3]
product: C[C+:2](C)CO[CH2:1][CH3:3]
bonds: broken C2–C3; formed C1–C3
barrier: 40 ± 1 kcal/mol

reactant: CC(C)(C[O+]=[CH2:1])[CH3:2]
product: CC1(C)C[O+]=[CH:1][CH2:2]1.[H:3][H:4]
bonds: broken C1–H3, C2–H4; formed C1–C2, H3–H4
barrier: 44 ± 1 kcal/mol

---

reactant: C1=C[C@@H]2[C@H]1[PH:3]2.F[C:1](F)=[CH:2]Cl
product: F[C:1](F)([CH2:2]Cl)[P:3]1[C@H]2C=C[C@H]21
bonds: broken P3–H4; formed C1–P3, C2–H4
barrier: 41 ± 1 kcal/mol

---

reactant: Nc1ccc([CH2:2][S:1]CCCO)[cH:3]c1
product: NC1=C[CH:3]([S:1]CCCO)C(=[CH2:2])C=C1
bonds: broken S1–C2; formed S1–C3
barrier: 64 ± 2 kcal/mol

reactant: OCCCSCc1ccc([NH2:2])[cH:1]c1
product: OCCCSCC1=C[CH2:1]C(=[NH:2])C=C1
bonds: broken N2–H3; formed C1–H3
barrier: 82 ± 1 kcal/mol

reactant: Nc1ccc(CSC[CH2:1][CH2:2][OH:3])cc1
product: Nc1ccc(CSC[CH3:1])cc1.[CH2:2]=[O:3]
bonds: broken C1–C2, O3–H4; formed C1–H4
barrier: 94 ± 1 kcal/mol

---

reactant: Cl[CH2:2]C1=C[CH:1]1[Br:3]
product: Cl[CH:2]=C1C=[CH:1]1.[BrH:3]
bonds: broken C1–Br3, C2–H4; formed Br3–H4
barrier: 35 ± 1 kcal/mol